Computed reactions, easiest found (gas phase, electronic energies; reactants and products apart; closed-shell steps only; machine-learned potential)

reaction, reaction energy, barrier (eV)
CNN(CPC=C=S)PN >> C[NH+]1C([S-])=CPCN1PN  -0.28 ± 0.03  0.63 ± 0.03
CNN(CPC=C=S)PN >> CNN(C/P=C/C=S)PN  -0.07 ± 0.03  1.82 ± 0.03
CNN(CPC=C=S)PN >> C[NH2+]N(CPC=C=S)[P-]N  1.71 ± 0.03  2.15 ± 0.03
CNN(CPC=C=S)PN >> CN[NH+](C/P=C\[C-]=S)PN  1.38 ± 0.03  2.21 ± 0.03
CNN(CPC=C=S)PN >> CNN(CP1=CC=1S)PN  0.49 ± 0.03  2.53 ± 0.03
CNN(CPC=C=S)PN >> CN.NP/N=C/PC=C=S  -0.14 ± 0.03  2.56 ± 0.03
CNN(CPC=C=S)PN >> C[NH2+]N(C=[PH]=C[C-]=S)PN  2.68 ± 0.03  2.70 ± 0.03
CN=C=CBr.N=C1ON1Cl >> C/N=C1\N/C(=N\Cl)OC1Br  -4.51 ± 0.03  0.27 ± 0.09
CN=C=CBr.N=C1ON1Cl >> C/N=C1/C(Br)OC(=N)N1Cl  -4.07 ± 0.03  0.50 ± 0.10
CSC1COC1.NC1CC(O)=N1 >> NC1CC(=O)N1.[CH2-][SH+]C1COC1  1.85 ± 0.04  1.60 ± 0.04
COC1(C)CCC(S)=C(C)N1 >> CC1=NC(C)=C(S)CC1.CO  0.70 ± 0.03  2.42 ± 0.03
COC1(C)CCC(S)=C(C)N1 >> C=C1CCC(S)=C(C)N1.CO  0.83 ± 0.03  2.47 ± 0.03
COC1(C)CCC(S)=C(C)N1 >> C=C(C)OC.C=C(S)C(C)=N  1.56 ± 0.03  2.73 ± 0.04
COC1(C)CCC(S)=C(C)N1 >> C.COC1=NC(C)=C(S)CC1  0.37 ± 0.03  4.05 ± 0.03
COC1(C)CCC(S)=C(C)N1 >> C.COC1=CCC(S)=C(C)N1  0.76 ± 0.03  4.26 ± 0.03
COC1(C)CCC(S)=C(C)N1 >> C=C(N/C(C)=C(/S)CC)OC  1.01 ± 0.03  4.37 ± 0.03
CC[C@H]1N=C[C@](C)(O)N1 >> CCC(N)/N=C\C(C)=O  0.56 ± 0.03  1.69 ± 0.03
CC[C@H]1N=C[C@](C)(O)N1 >> CCC1N=CC(C)=N1.O  0.13 ± 0.03  2.10 ± 0.03
C1CNC[SiH2]C1 >> C=CC[SiH2]CN  0.58 ± 0.02  3.05 ± 0.02
C1CNC[SiH2]C1 >> C[SiH]1CCCN1  -1.30 ± 0.02  3.20 ± 0.02
C1CNC[SiH2]C1 >> [CH-]1[NH2+]CCC[SiH2]1  2.17 ± 0.02  3.43 ± 0.02
C1CNC[SiH2]C1 >> CCCN1C[SiH2]1  1.03 ± 0.02  4.13 ± 0.02
C1CNC[SiH2]C1 >> C=NC[SiH2]CC  0.55 ± 0.02  4.65 ± 0.02
FC1=N[SiH2]1.N#CSB1SS1 >> FC1=N[SiH2]N=C1SB1SS1  -2.99 ± 0.03  0.57 ± 0.04
FC1=N[SiH2]1.N#CSB1SS1 >> N#C[SiH2]/N=C(\F)SB1SS1  -2.77 ± 0.04  0.58 ± 0.04
O=C1O/C1=C\CCl >> O=C=CCCl.[C-]#[O+]  -0.96 ± 0.02  0.30 ± 0.02